Isomers by computed energy, kJ/mol (gas phase, no zero-point energy; best shapes found)

isomer,energy
N=C(C=O)Cc1cccs1,0
N=C1CC2(C=CCS2)C1=O,96 ± 3
OC1N/C1=C/c1cccs1,132 ± 3
[NH-]C(=C/O)/C=C1\C=CC=[S+]1,202 ± 9
C=C1SC=CC1OC=C=N,233 ± 3

---

isomer,energy
NC1=NC([SiH3])CCC1,0
C=CCC([SiH3])/N=C/N,100 ± 2
C=CCC([SiH3])/N=C\N,108 ± 2
C=CCC(N)/N=C/[SiH3],140 ± 2

---

isomer,energy
CC(=N)Cl,0
C=C(N)Cl,40 ± 1
N=CCCl,42 ± 1

---

isomer,energy
C=CC(O)C(=O)S,0
C=CC(O)C(O)=S,17 ± 2
C=C/C(O)=C(/O)S,35 ± 2
C=C[C@H]1O[C@]1(O)S,106 ± 2
C=CC(=[OH+])C(O)[S-],242 ± 9

---

isomer,energy
CN1CCCC1(C)Cl,0
C=NCCC(C)CCl,75 ± 2
CNCC/C(C)=C/Cl,95 ± 2
CN1CCC1(C)CCl,108 ± 2

---

isomer,energy
Cc1ccc(/C=C/N)cc1,0
Cc1ccc(CC=N)cc1,5 ± 3
N=CCC1=C[C@H]2C[C@H]2C=C1,161 ± 3
CC1=C[C@H]2C3=C[C@@H]1N[C@@H]2C3,316 ± 3